Calculated barriers for different R in [R]C1NC(=O)NC1=O (gas phase, electronic energies; closed-shell steps only; lowest routes found; machine-learned potential)

R = trifluoromethoxy: O=C1NC(=O)C(OC(F)(F)F)N1 → NC(OC(F)(F)F)C(=O)N=C=O

| R | barrier (kcal/mol) | reaction energy (kcal/mol) |
|---|---|---|
| chloromethyl | 87.8 ± 0.6 | 26.0 ± 0.6 |
| methyl | 87.8 ± 0.6 | 26.2 ± 0.6 |
| formyl | 88.8 ± 0.6 | 23.4 ± 0.6 |
| allyl | 88.3 ± 0.7 | 26.8 ± 0.7 |
| silyl | 88.2 ± 0.6 | 26.2 ± 0.6 |
| hydroxymethyl | 88.6 ± 0.6 | 27.0 ± 0.6 |
| dimethylphosphino | 86.2 ± 0.7 | 24.4 ± 0.7 |
| fluoromethyl | 87.9 ± 0.6 | 25.9 ± 0.6 |
| methylthio | 87.7 ± 0.6 | 25.9 ± 0.6 |
| cyclopropyl | 87.9 ± 0.7 | 25.6 ± 0.7 |
| isopropyl | 88.3 ± 0.7 | 27.6 ± 0.7 |
| tert-butyl | 87.7 ± 0.8 | 28.2 ± 0.8 |
| 4-methoxyphenyl | 88.2 ± 1.1 | 25.5 ± 1.1 |
| trimethylsilyl | 87.4 ± 0.8 | 26.4 ± 0.8 |
| dimethylamino | 90.1 ± 0.7 | 28.0 ± 0.7 |
| 4-chlorophenyl | 88.3 ± 1.0 | 25.5 ± 1.0 |
| propynyl | 87.1 ± 0.7 | 25.1 ± 0.7 |
| ethyl | 87.7 ± 0.6 | 26.7 ± 0.6 |
| benzyl | 90.6 ± 1.0 | 28.4 ± 1.0 |
| acetoxy | 89.7 ± 0.8 | 24.3 ± 0.8 |
| cyano | 89.0 ± 0.6 | 23.6 ± 0.6 |
| 4-cyanophenyl | 88.9 ± 1.1 | 26.1 ± 1.1 |
| isopropenyl | 87.6 ± 0.7 | 25.9 ± 0.7 |
| carboxymethyl | 88.6 ± 0.8 | 26.2 ± 0.8 |
| methylsulfonyl | 91.2 ± 0.8 | 26.7 ± 0.8 |
| carbamoyl | 87.7 ± 0.7 | 24.3 ± 0.7 |
| methoxymethyl | 87.6 ± 0.7 | 25.9 ± 0.7 |
| amino | 89.7 ± 0.6 | 24.7 ± 0.6 |
| methoxy | 88.8 ± 0.6 | 24.2 ± 0.6 |
| trifluoromethoxy | 90.1 ± 0.8 | 23.3 ± 0.8 |
| fluoro | 90.8 ± 0.6 | 21.3 ± 0.6 |
| difluoromethyl | 92.7 ± 0.7 | 27.3 ± 0.7 |
| 2-furyl | 87.1 ± 0.8 | 25.7 ± 0.8 |
| methoxycarbonyl | 88.1 ± 0.8 | 24.6 ± 0.8 |
| trifluoromethyl | 89.3 ± 0.8 | 25.4 ± 0.8 |
| cyanomethyl | 88.5 ± 0.7 | 25.4 ± 0.7 |
| oxiranyl | 87.8 ± 0.7 | 26.1 ± 0.7 |
| 2-hydroxyethyl | 86.1 ± 0.7 | 26.6 ± 0.7 |
| H | 88.3 ± 0.5 | 24.9 ± 0.5 |
| dihydroxyboryl | 86.9 ± 0.7 | 24.9 ± 0.7 |
| vinyl | 88.3 ± 0.6 | 26.5 ± 0.6 |
| 4-pyridyl | 88.5 ± 0.9 | 26.5 ± 0.9 |
| aminomethyl | 90.2 ± 0.6 | 26.8 ± 0.6 |
| bromo | 89.9 ± 0.6 | 21.1 ± 0.6 |
| cyclobutyl | 87.8 ± 0.8 | 27.2 ± 0.8 |
| 2-oxopropyl | 87.5 ± 0.8 | 27.2 ± 0.8 |
| 4-fluorophenyl | 88.3 ± 1.0 | 25.4 ± 1.0 |
| 2-thienyl | 88.2 ± 0.8 | 25.4 ± 0.8 |